Loss of acetaldehyde, calculated (gas phase, electronic energies; products apart; closed-shell steps only)

barrier, reaction energy in eV
- C#C[C@@](C=O)([C@H](C)Cl)[C@@H](C)O → C=C=C(C=O)C(C)Cl.CC=O: 1.92 ± 0.03, 0.34 ± 0.03
- C=COC(C)(C)CN → CC(C)=CN.CC=O: 1.99 ± 0.02, 0.13 ± 0.02
- CCOC(C)/N=N/C → C/C=N/NC.CC=O: 2.00 ± 0.02, 0.35 ± 0.02
- CC/N=C(\C)OC(C)O → CC/N=C(\C)O.CC=O: 2.30 ± 0.03, 0.64 ± 0.03
- CC/C(C)=C(\Cl)C(C)O → CC/C(C)=C\Cl.CC=O: 3.58 ± 0.03, 0.63 ± 0.03
- C=CC(C)=C=CC(C)O → C=C=C(C)C=C.CC=O: 3.59 ± 0.02, 0.66 ± 0.02